Isomers by computed energy, kJ/mol (gas phase, electronic energies; best shapes found; ±4 kJ/mol)

| isomer | energy |
|---|---|
| NCC(=C=O)c1ccc(F)cc1 | 0 |
| O=C=C1CNC2CC(F)=CC=C12 | 87 |
| O=C=C1CN[C@@H]2C=C(F)C=C[C@@H]12 | 134 |